Isomers by computed energy, kJ/mol (electronic energies, gas phase; best shapes found; from a machine-learned potential)

| isomer | energy |
|---|---|
| F[B-](F)(F)/[NH+]=C/Cc1cccs1 | 0 |
| F[B-](F)(F)[NH2+]/C=C/c1cccs1 | 17 ± 4 |
| FB(F)NC(F)Cc1cccs1 | 62 ± 4 |
| F[B-](F)(F)[N+]1=CC[C@H]2SC=C[C@@H]21 | 84 ± 4 |
| F[B-](F)(F)[N+]1=CCC12CC=CS2 | 127 ± 4 |
| F[B-](F)(F)[NH+]1C2C=CC3(CC13)S2 | 283 ± 4 |

| isomer | energy |
|---|---|
| NC(=O)[C@H]1CC[C@@H]2C=CC=C12 | 0 |
| NC(=O)[C@H]1CC[C@H]2C=CC=C12 | 2 ± 3 |
| C#CCC1=CCCC1C(N)=O | 113 ± 3 |
| C=C1C[C@]12C=CC[C@@H]2C(N)=O | 136 ± 3 |
| NC(=O)C1CCC=C1C1C=C1 | 196 ± 3 |

| isomer | energy |
|---|---|
| NC1CC=CCC1 | 0 |
| C1C[C@H]2C[C@@H]1CN2 | 0 |
| NCC1C=CCC1 | 25 ± 2 |
| C1C[C@H]2CN[C@H]2C1 | 56 ± 2 |

| isomer | energy |
|---|---|
| C1=C(Cc2ccccc2)CCC1 | 0 |
| C1=CC/C(=C/C2=CCCC2)C=C1 | 119 ± 2 |
| c1ccc(C[C@H]2[C@H]3CC[C@H]32)cc1 | 134 ± 2 |

| isomer | energy |
|---|---|
| O=CC1=NO[C@H]2O[C@@H]1[C@@H]2S | 0 |
| O=C/C(=C/C(S)C=O)N=O | 23 ± 9 |
| O=C/C(C=[OH+])=N/O/C=C/[S-] | 101 ± 9 |
| O=CC1=COC(C=[SH+])O[N-]1 | 149 ± 9 |
| O=C/C(=N/O)[C@@H]1O[C][C@H]1S | 228 ± 3 |

| isomer | energy |
|---|---|
| C/C(=C1/C[C@H](Cl)B1N)[C@@H](C)Cl | 0 |
| C/C(=C(\B=N)CCCl)C(C)Cl | 20 ± 3 |
| C/C(=C/C[C@H](Cl)B=N)[C@@H](C)Cl | 40 ± 3 |